Easiest computed reactions found for OCCl, by partner (gas phase, no zero-point energy; relative to the pair in contact; products in contact; machine-learned potential, ±1.8 kJ/mol)

barrier and reaction energy in kJ/mol
cyanomethanide → C=C=N.C=O.[Cl-]   15   -1
methanethiolate → C=O.CS.[Cl-]   15   -12
methoxymethyl cation → C[O+](CO)CCl   49   -20
nitronium → C=[OH+].O=[N+]([O-])Cl   62   50
fluoride → F.[CH]O.[Cl-]   62   -22